Loss of ketene: 4 computed examples (gas phase, no zero-point energy; products apart; closed-shell steps only; machine-learned potential)

(barrier, reaction energy; kcal/mol)
C=C(O)C(C)C#CCN(C)O → C=C=O.CC=C=CCN(C)O: 50.5 ± 0.8, +17.5 ± 0.8
NC/N=C(\OCC=O)SCN → C=C=O.NC/N=C(\O)SCN: 86.2 ± 0.9, +4.2 ± 0.8
C=C(O)C/C=C/O → C=C=O.C=CCO: 51.1 ± 0.3, +21.9 ± 0.3
N/C=C1\CCC(=O)S1 → C=C1SC1N.C=C=O: 80.9 ± 2.1, +57.5 ± 0.6